Calculated start, saddle point and product (gas phase, electronic energies; machine-learned potential, ±1.3 kcal/mol)

C[C@@H]1C[C@@H](C(=O)F)O1 → C=CC(=O)F.CC=O (retro-[2+2] cycloaddition)

Reactant (Å):
C 1.595 0.245 -1.411
C 0.307 0.464 -0.672
C 0.330 0.395 0.863
C -0.688 -0.730 0.695
C -2.099 -0.378 1.096
O -2.478 0.560 1.710
F -2.959 -1.304 0.645
O -0.561 -0.709 -0.737
H 2.235 1.122 -1.317
H 1.399 0.073 -2.468
H 2.120 -0.621 -1.009
H -0.227 1.334 -1.057
H 1.282 0.061 1.269
H -0.029 1.267 1.397
H -0.439 -1.706 1.113

Transition state (Å), 58 kcal/mol above it:
C 1.574 0.764 -1.328
C 0.315 0.194 -0.693
C 0.365 -0.081 0.816
C -0.825 -0.939 1.058
C -2.126 -0.322 1.066
O -2.364 0.841 0.918
F -3.125 -1.207 1.250
O 0.010 -1.004 -1.319
H 1.824 1.709 -0.850
H 1.416 0.934 -2.390
H 2.406 0.075 -1.199
H -0.518 0.889 -0.872
H 1.279 -0.617 1.065
H 0.313 0.844 1.390
H -0.755 -2.004 1.204

Product (Å), at -1 kcal/mol:
C 0.787 2.211 -1.176
C 0.341 0.877 -1.677
C 0.571 -1.952 1.008
C -0.674 -1.848 1.475
C -1.433 -0.605 1.283
O -1.083 0.422 0.803
F -2.696 -0.736 1.743
O 1.035 -0.113 -1.699
H 0.083 2.565 -0.423
H 0.769 2.922 -2.003
H 1.789 2.151 -0.762
H -0.695 0.832 -2.058
H 1.133 -2.864 1.141
H 1.037 -1.137 0.472
H -1.174 -2.653 1.992

Bond lengths, start to saddle to product (Å; atoms in order): C2–C3 1.54, 1.53, 3.91; C4–O8 1.44, 2.52, 4.00